Loss of propene, calculated barrier and reaction energy (gas phase, no zero-point energy; products apart; closed-shell steps only; ±3 kJ/mol)

(barrier, reaction energy; kJ/mol)
CCCO/C(O)=C(\C)CBr>>C=CC.CC(CBr)C(=O)O  152  -40
C=C(C)[C@](C)(N)[C@@H](C)CC>>C=CC.CCC(C)C(C)=N  411  63
C=C(NO)C(=C=O)OC(C)C>>C=C(NO)C(=O)C=O.C=CC  203  14
C=CCC1CSCS1>>C1=CSCS1.C=CC  245  95
CC(C)C/N=C(\F)NN>>C=CC.C=NC(F)NN  291  157
C=CCC(Cl)CCl>>C=CC.Cl/C=C/Cl  253  115